Computed reactions, easiest found (gas phase, electronic energies; products apart; machine-learned potential, ±0.7 kcal/mol)

product, barrier, reaction energy (kcal/mol)

From C[C@@]1(C[C@](C)(N)O)C[C@H]1S
CC(=O)C[C@]1(C)C[C@H]1S.N	43	+7
CC(=N)C[C@]1(C)C[C@H]1S.O	51	+11
C[C@H](CC=S)C[C@](C)(N)O	58	-6
CC(N)(O)CC(C)(C)C=S	59	-7
C/C(O)=C/[C@]1(C)C[C@H]1S.N	70	+15
C.C[C@@]1(CC(N)=O)C[C@H]1S	78	-5